Calculated reactions, lowest barriers found (gas phase, no zero-point energy; reactants and products apart)

# C=CO.CC(=N)c1cccs1
* CC(=N)C1=CC(CC=O)CS1, ΔE = -50 ± 3 kJ/mol, Ea = 159 ± 3 kJ/mol
* CC(=N)C1=CCC(CC=O)S1, ΔE = -48 ± 3 kJ/mol, Ea = 171 ± 3 kJ/mol
* CC(=N)C1(/C=C\O)C=CCS1, ΔE = -8 ± 3 kJ/mol, Ea = 239 ± 4 kJ/mol

# C=CO.CC(=N)[Si](C)(C)C
* CC(N)(CC=O)[Si](C)(C)C, ΔE = -102 ± 3 kJ/mol, Ea = 49 ± 3 kJ/mol
* CC(NCC=O)[Si](C)(C)C, ΔE = -73 ± 3 kJ/mol, Ea = 164 ± 3 kJ/mol
* CC(=N)[Si](C)(C)CC(C)O, ΔE = -90 ± 3 kJ/mol, Ea = 322 ± 3 kJ/mol

# C=CO.CC(=N)CN
* CC(N)(CN)CC=O, ΔE = -107 ± 2 kJ/mol, Ea = 88 ± 2 kJ/mol
* CC(=N)CN.CC=O, ΔE = -39 ± 2 kJ/mol, Ea = 193 ± 2 kJ/mol
* C/C(=C/N)NCCO, ΔE = -58 ± 2 kJ/mol, Ea = 197 ± 2 kJ/mol
* C=C(CN)NCCO, ΔE = -56 ± 2 kJ/mol, Ea = 203 ± 2 kJ/mol

# C=CO.CC(=N)OC(C)=O
* CC(=O)NCC(O)C(C)=O, ΔE = -137 ± 3 kJ/mol, Ea = 197 ± 3 kJ/mol
* C=C(NCCO)OC(C)=O, ΔE = -23 ± 3 kJ/mol, Ea = 201 ± 3 kJ/mol
* CC(=N)OC(C)OCC=O, ΔE = -4 ± 3 kJ/mol, Ea = 264 ± 3 kJ/mol

# C=CO.N=CCCl
* NC(CCl)CC=O, ΔE = -128 ± 2 kJ/mol, Ea = 61 ± 2 kJ/mol
* C=COC(N)CCl, ΔE = -67 ± 2 kJ/mol, Ea = 134 ± 2 kJ/mol
* O=CCNCCCl, ΔE = -85 ± 2 kJ/mol, Ea = 146 ± 2 kJ/mol
* CC(O)N/C=C\Cl, ΔE = -100 ± 2 kJ/mol, Ea = 154 ± 2 kJ/mol
* CC(O)N/C=C/Cl, ΔE = -86 ± 2 kJ/mol, Ea = 165 ± 2 kJ/mol
* OCCN/C=C/Cl, ΔE = -52 ± 2 kJ/mol, Ea = 195 ± 2 kJ/mol
* O[C@H]1C[C@H](CCl)N1, ΔE = -76 ± 2 kJ/mol, Ea = 204 ± 9 kJ/mol
* CC(O)/N=C\CCl, ΔE = -82 ± 2 kJ/mol, Ea = 226 ± 2 kJ/mol

# C=CO.N=CCCN
* NCCC(N)CC=O, ΔE = -108 ± 2 kJ/mol, Ea = 81 ± 2 kJ/mol
* CC=O.N=CCCN, ΔE = -39 ± 2 kJ/mol, Ea = 102 ± 2 kJ/mol
* NCCCNCC=O, ΔE = -73 ± 2 kJ/mol, Ea = 186 ± 3 kJ/mol
* NC/C=C/NCCO, ΔE = -46 ± 2 kJ/mol, Ea = 198 ± 2 kJ/mol
* CC(O)NCCC=N, ΔE = -92 ± 2 kJ/mol, Ea = 215 ± 2 kJ/mol
* C=CO.N/C=C/CN, ΔE = 13 ± 2 kJ/mol, Ea = 333 ± 2 kJ/mol